Ring closure (ring of 6), calculated (electronic energies, gas phase; closed-shell steps only)

reaction energy in eV
C[C@@H](CCC=S)[C@H](N)F → C[C@H]1CC[C@H]([S-])[NH2+][C@@H]1F: 0.38 ± 0.03
C=CC(/C=C\[CH2+])CO → OCC1C=CCC[CH+]1: -0.37 ± 0.01
O=N/C(Cl)=N\C([SiH3])=S → [SiH3]C1=NC(Cl)=NOS1: -0.59 ± 0.02
C=C=C(O)/C(C=N)=C/C#CC → C=C=C(O)C1=CNC(C)=C=C1: -0.02 ± 0.03
COC#C/C(N)=C\C#N → COC1=C=C(N)C=C=N1: 1.21 ± 0.09
C/C(C#CC(=N)O)=C/O → CC1=C=C=C(O)NC1O: 1.86 ± 0.03
C#CC#CC(=C)C → CC1=C=C=C=CC1: 2.75 ± 0.02